Computed reactions and their energies (electronic energies, gas phase; products apart; closed-shell steps only)

Reactant: C=CC(C)(N)O
Product: C=CC(C)=O.N
Reaction energy: 5 ± 1 kcal/mol

Reactant: C=CC(C)(N)O
Product: C=CC(C)=N.O
Reaction energy: 9 ± 1 kcal/mol

Reactant: C=CC(C)(N)O
Product: C=CC(=C)N.O
Reaction energy: 12 ± 1 kcal/mol

Reactant: C=CC(C)(N)O
Product: C=C=C(C)N.O
Reaction energy: 28 ± 1 kcal/mol

Reactant: C=CC(C)(N)O
Product: C=C.CC(N)=O
Reaction energy: -1 ± 1 kcal/mol

Reactant: C=CC(C)(N)O
Product: C[C@H]1N[C@@]1(C)O
Reaction energy: 9 ± 1 kcal/mol

---

Reactant: CC(C)(O)SC(C)(C)Cl
Product: C=C(C)SC(C)(C)O.Cl
Reaction energy: 17 ± 1 kcal/mol

Reactant: CC(C)(O)SC(C)(C)Cl
Product: CC(C)(S)Cl.CC(C)=O
Reaction energy: 9 ± 1 kcal/mol

Reactant: CC(C)(O)SC(C)(C)Cl
Product: C.CC(=O)SC(C)(C)Cl
Reaction energy: 1 ± 1 kcal/mol

---

Reactant: C/C(Cl)=C(\SP)N(O)S
Product: C/C(Cl)=C(/N=S)SP.O
Reaction energy: -11 ± 2 kcal/mol

Reactant: C/C(Cl)=C(\SP)N(O)S
Product: C[C@H](Cl)[C@]1(SP)ON1S
Reaction energy: 1 ± 1 kcal/mol

---

Reactant: CCC(C)/C(C)=N/SC
Product: C/C=C(\C)NSC.C=C
Reaction energy: 36 ± 1 kcal/mol

Reactant: CCC(C)/C(C)=N/SC
Product: C.C=C(N=S)C(C)CC
Reaction energy: 40 ± 2 kcal/mol

---

Reactant: CC(=O)CC(N)(O)CS(C)(=O)=O
Product: C=C(C)O.CS(=O)(=O)CC(N)=O
Reaction energy: 11 ± 1 kcal/mol

Reactant: CC(=O)CC(N)(O)CS(C)(=O)=O
Product: CC(=O)CC(=O)CS(C)(=O)=O.N
Reaction energy: 12 ± 1 kcal/mol

Reactant: CC(=O)CC(N)(O)CS(C)(=O)=O
Product: C=S(C)(=O)O.CC(=O)CC(N)=O
Reaction energy: 46 ± 1 kcal/mol

Reactant: CC(=O)CC(N)(O)CS(C)(=O)=O
Product: CC1(O)CC(N)(O)C=S(C)(=O)O1
Reaction energy: 42 ± 1 kcal/mol

Reactant: CC(=O)CC(N)(O)CS(C)(=O)=O
Product: CC(=O)CC(=N)CS(C)(=O)=O.O
Reaction energy: 15 ± 1 kcal/mol

Reactant: CC(=O)CC(N)(O)CS(C)(=O)=O
Product: CC(=O)CC(N)(O)C=S(C)(=O)O
Reaction energy: 49 ± 1 kcal/mol

Reactant: CC(=O)CC(N)(O)CS(C)(=O)=O
Product: C=S(=O)(O)CC(N)(O)CC(C)=O
Reaction energy: 48 ± 1 kcal/mol

---

Reactant: [C-]#[N+]C(Cl)/C(C)=C\C
Product: C#N.C=C/C(C)=C/Cl
Reaction energy: 0 ± 1 kcal/mol

Reactant: [C-]#[N+]C(Cl)/C(C)=C\C
Product: C/C=C(/C)C1(Cl)C=N1
Reaction energy: 15 ± 1 kcal/mol

Reactant: [C-]#[N+]C(Cl)/C(C)=C\C
Product: C#[N+][CH-]Cl.C=C=CC
Reaction energy: 83 ± 1 kcal/mol

Reactant: [C-]#[N+]C(Cl)/C(C)=C\C
Product: CC#N.CC=C=CCl
Reaction energy: 11 ± 1 kcal/mol